Lowest calculated barriers found (gas phase, no zero-point energy; reactants and products apart; closed-shell steps only)

reaction, barrier, reaction energy (kJ/mol)
SCC1=NCCC1 -> S/C=C1\CCCN1 | 279 ± 2 | 23 ± 2
SCC1=NCCC1 -> CCC/N=C1/CS1 | 307 ± 2 | 96 ± 2
C=C(O)C=S -> O=C1CC1S | 153 ± 1 | 99 ± 2
C=C(O)C=S -> OC1=CSC1 | 168 ± 1 | 46 ± 1
C=C(O)C=S -> S/C=C1/CO1 | 250 ± 9 | 140 ± 1
C=C(O)C=S -> CC(=O)C=S | 285 ± 1 | -7 ± 1
C=C(O)C=S -> OC1=CC1S | 319 ± 2 | 180 ± 2
C=C(O)C=S -> C#CC=S.O | 378 ± 1 | 163 ± 1
CBC.CS(=O)CBr -> CB(C)O.CSCBr | 278 ± 3 | -282 ± 2
C=CCC1CO1.C[C@H]1N[Si@@H]1C -> C=CC[C@H]1CO[Si@@H](C)N[C@@H]1C | 136 ± 9 | -421 ± 3
C=CCC1CO1.C[C@H]1N[Si@@H]1C -> C=CC[C@H]1C[C@@H](C)N[Si@H](C)O1 | 138 ± 9 | -435 ± 3
C=CCC1CO1.C[C@H]1N[Si@@H]1C -> C[C@H]1N(CCC[C@H]2CO2)[Si@@H]1C | 220 ± 3 | -79 ± 3
BCC(C)(S)COC -> BCC(=C)COC.S | 284 ± 2 | 88 ± 2
C#COC(=C)C=C -> C=C=CCC=C=O | 137 ± 2 | -96 ± 1
C#COC(=C)C=C -> C=CC1=[O+][C-]=CC1 | 192 ± 1 | 69 ± 1
C#COC(=C)C=C -> C#CC=C.C=C=O | 192 ± 1 | -6 ± 1
C#COC(=C)C=C -> C#COC1=CCC1 | 196 ± 2 | 42 ± 1
C#COC(=C)C=C -> C=C=C=C.C=C=O | 232 ± 1 | 29 ± 1